Lowest calculated barriers found (gas phase, no zero-point energy; reactants and products apart; closed-shell steps only; from a machine-learned potential)

# N=CN=C1CCC1
- C1=NC2(CCC2)N1: ΔE 12.5 ± 0.5 kcal/mol   activation energy 48.9 ± 0.5 kcal/mol  (ring closure (ring of 4))
- C=C1CCNC=N1: ΔE -21.2 ± 0.5 kcal/mol   activation energy 57.8 ± 2.1 kcal/mol  ([1,5] shift of a group)
- C#N.N=C1CCC1: ΔE 10.0 ± 0.5 kcal/mol   activation energy 60.9 ± 0.5 kcal/mol  (loss of hydrogen cyanide)

# CC(C=N)OC(N)=C=NO
- C[C@@H](C=N)O[C@@](N)(O)C#N: ΔE -63.8 ± 0.7 kcal/mol   activation energy 15.4 ± 0.7 kcal/mol  ([1,3] shift of a group)
- CC(C=N)OC(=N)/C=N/O: ΔE -31.2 ± 0.7 kcal/mol   activation energy 35.3 ± 0.7 kcal/mol  ([1,3] hydrogen shift)
- N=C[C@@H]1C[C@@](N)(/C=N/O)O1: ΔE -17.9 ± 0.7 kcal/mol   activation energy 39.4 ± 0.7 kcal/mol
- CC(C=N)OC(=N)/C=N\O: ΔE -30.6 ± 0.7 kcal/mol   activation energy 42.7 ± 0.7 kcal/mol  ([1,3] hydrogen shift)

# O[C@@H]1C[C@@H]1Cl.[SiH3]/C=C1/CN1
- [SiH3]C[C@]1(O[C@@H]2C[C@@H]2Cl)CN1: ΔE -24.6 ± 0.7 kcal/mol   activation energy 47.7 ± 0.7 kcal/mol  (addition)
- [SiH3][C@@H](O[C@@H]1C[C@@H]1Cl)[C@@H]1CN1: ΔE -17.3 ± 0.7 kcal/mol   activation energy 57.8 ± 0.7 kcal/mol  (addition)

# CNC[C@@H](C)[C@@H](N)C=N
- C=CCNC.N/C=C\N: ΔE 25.6 ± 0.6 kcal/mol   activation energy 56.0 ± 0.7 kcal/mol
- CCCNC.N=CC=N: ΔE 21.0 ± 0.6 kcal/mol   activation energy 107.2 ± 0.6 kcal/mol

# CC#C[C@@H](Cl)[C@H]1O[C@H]1N
- CC#C[C@@H](Cl)[C@@H](O)C=N: ΔE -15.3 ± 0.6 kcal/mol   activation energy 27.3 ± 0.6 kcal/mol
- CC#CC(Cl)C(=O)CN: ΔE -18.7 ± 0.6 kcal/mol   activation energy 34.8 ± 0.6 kcal/mol
- CC1=C[C@@H](Cl)[C@H]2O[C@H]2N1: ΔE -36.8 ± 0.6 kcal/mol   activation energy 81.1 ± 0.6 kcal/mol

# COCCN=S.N=CCOCO
- COC/C=N/SNCCOCO: ΔE -34.6 ± 2.2 kcal/mol   activation energy 7.7 ± 2.2 kcal/mol  (addition)

# CC(=C=C[Si@@H](C)N)[C@@H](C)C=S
- CC1=C(C)/C(=C\[SiH](C)N)SC1: ΔE -35.0 ± 0.8 kcal/mol   activation energy 42.5 ± 0.8 kcal/mol
- C/C(C=S)=C(C)/C=C\[SiH](C)N: ΔE -12.1 ± 0.8 kcal/mol   activation energy 61.3 ± 0.8 kcal/mol  ([1,3] hydrogen shift)
- C/C(C=S)=C(C)\C=C\[SiH](C)N: ΔE -15.5 ± 0.8 kcal/mol   activation energy 63.9 ± 0.8 kcal/mol  ([1,3] hydrogen shift)

# B/C(Cl)=C1\CNCC1=C=O
- B/C(Cl)=C(/C=C=O)CN=C: ΔE 14.4 ± 0.7 kcal/mol   activation energy 55.6 ± 0.7 kcal/mol
- [BH3-]/C(Cl)=C1\CNC=C1C#[O+]: ΔE 31.4 ± 0.7 kcal/mol   activation energy 78.9 ± 0.8 kcal/mol  ([1,5] hydrogen shift)
- B/C(Cl)=C/C(=C=O)CN=C: ΔE 15.3 ± 0.7 kcal/mol   activation energy 87.9 ± 0.7 kcal/mol
- B[C@@H](Cl)[C@@]12CN1CC2=C=O: ΔE 49.8 ± 0.7 kcal/mol   activation energy 95.9 ± 0.7 kcal/mol